Isomers by computed energy, kcal/mol (gas phase, no zero-point energy; best shapes found; from a machine-learned potential)

CC(=S)C#N  0.0
C=CC#[N+][S-]  25.0 ± 2.0
CC1=NC1=S  28.8 ± 2.0
C=C=C=NS  49.2 ± 2.0
CC#CN=S  57.1 ± 2.0

C=C1OC(Br)C1=O  0.0
C=C=C(Br)OC=O  6.9 ± 0.5
O=CC1(Br)CC1=O  7.4 ± 0.5
C=C1O[C@H]2O[C@@]12Br  33.8 ± 0.5

CC1=NP(C)CC1N  0.0
C=C1NP(C)CC1N  3.9 ± 0.6
C=C(C=N)NP(C)C  11.5 ± 0.6
CP1C[C@H]2N[C@@]2(C)N1  14.6 ± 0.6
C=PCC(N)C(C)=N  29.9 ± 0.6

C/N=C(\CCO)OC  0.0
C/N=C(/CCO)OC  3.5 ± 0.6
COC1(CCO)CN1  19.1 ± 0.6

C[C@H]1[C@H](S)[C@@H](C)C[C@H]1N  0.0
CCCC(N)/C(C)=C/S  15.1 ± 0.6
CCC[C@H](N)[C@@H](C)C=S  16.1 ± 0.6
CCC/C=C(/C)C(N)S  16.3 ± 0.6
CCC[C@H]1N[C@]1(C)CS  24.1 ± 0.6

Cc1[s+]cccc1[S-]  0.0
C=C1SC=CCC1=S  7.5 ± 0.6
C=CC1SC(=C)C1=S  22.3 ± 0.6
C=CC1CC(=C=S)S1  33.1 ± 0.6
C=C=C1CC(C=S)S1  41.4 ± 0.6